Computed activation energies (gas phase, electronic energies; closed-shell steps only; machine-learned potential)

reaction, barrier (kcal/mol)
CC1(NO)SNCC1=C=S>>CC12NOC(S)=C1CNS2  40.0 ± 0.7
CC1(NO)SNCC1=C=S>>C[C@@]12N[C@]1(C(O)=S)CNS2  41.9 ± 2.2
CC1(NO)SNCC1=C=S>>C/C(=N/O)C(=C=S)CNS  51.5 ± 2.2
CC1(NO)SNCC1=C=S>>CC1=C(C=S)CNS1.N=O  55.3 ± 0.7
CC1(NO)SNCC1=C=S>>CNC1(O)SNCC1=C=S  81.9 ± 0.7
CN1C=C(C(=O)Cl)C1(C)C>>C/N=C/C(C(=O)Cl)=C(C)C  25.1 ± 0.7
CN1C=C(C(=O)Cl)C1(C)C>>C/N=C/C(=C=O)C(C)(C)Cl  37.2 ± 0.7
CN1C=C(C(=O)Cl)C1(C)C>>CN(C=C=C=O)C(C)(C)Cl  79.5 ± 0.7
CC1OC(=C=S)NCS1>>CC1OC(C=S)=NCS1  41.2 ± 2.1
CC1OC(=C=S)NCS1>>C=NC(=C=S)OC(C)S  54.4 ± 0.6
CC1OC(=C=S)NCS1>>C[C@@]12O[C@]1(C=S)NCS2  59.5 ± 2.1
CC1OC(=C=S)NCS1>>CC(=O)SCNC#CS  62.2 ± 0.6
CC1OC(=C=S)NCS1>>C=COC(=C=S)NCS  68.8 ± 0.6
C=C(N)C(F)(CC)OC=O>>CC[C@@]1(F)O[C@H](O)CC1=N  45.0 ± 0.7
C=C(N)C(F)(CC)OC=O>>C=C(NC=O)C(O)(F)CC  50.6 ± 0.7
C=C(N)C(F)(CC)OC=O>>CC/C(F)=C(\C)N.O=C=O  52.6 ± 0.7
C=C(N)C(F)(CC)OC=O>>C=C(N)/C(=C/C)OC=O.F  59.1 ± 0.7
C=C(N)C(F)(CC)OC=O>>C=C(N)C(O)(F)CC.[C-]#[O+]  63.7 ± 0.7
C=C(N)C(F)(CC)OC=O>>CCC1(F)OCOCC1=N  77.8 ± 0.7